Isomers by computed energy, kJ/mol (gas phase, electronic energies; best shapes found; ±2 kJ/mol)

| isomer | energy |
|---|---|
| CC(N)(CF)/C(S)=N/N | 0 |
| C[C@@](N)(CF)[C@@H](S)N=N | 56 |
| CC(N)(CF)/C([SH2+])=N/[NH-] | 245 |
| CC([NH3+])([CH-]F)/C(S)=N/N | 273 |

---

| isomer | energy |
|---|---|
| CC(C)C1(O)COC(=O)C1 | 0 |
| COC(=O)/C=C(\O)C(C)C | 6 |
| COC(=O)CC(=O)C(C)C | 21 |
| COC(=O)CC(O)=C(C)C | 52 |
| CO/C(O)=C\C(=O)C(C)C | 110 |
| COC1(O)CC(=C(C)C)O1 | 155 |

---

| isomer | energy |
|---|---|
| CC(N)OC#CCCl | 0 |
| C=C=C(Cl)C(C)ON | 113 |
| CC(C#CCCl)ON | 122 |

---

| isomer | energy |
|---|---|
| CC(=O)N1C(=O)CC(=O)C1O | 0 |
| CC(=O)NC(=O)CC(=O)C=O | 49 |
| CC(=O)NC1=CC(=O)C(O)O1 | 53 |
| C/C(O)=N\C(=O)CC(=O)C=O | 96 |
| CC(=O)/N=C1/CC(=O)C(O)O1 | 96 |